Computed reactions, easiest found (gas phase, no zero-point energy; products apart; closed-shell steps only; from a machine-learned potential)

product, barrier, reaction energy (kcal/mol)

# C#C[C@@H]1O[C@]1(C)[SiH3]
C#C/C=C(\C)O[SiH3]	43 ± 2	-44 ± 1
C=C=COC(C)=[SiH2]	48 ± 1	19 ± 1
C#C[CH-]/[O+]=C(\C)[SiH3]	50 ± 2	35 ± 1
C#CC(O)C(C)=[SiH2]	62 ± 1	8 ± 1
CC1([SiH3])C=C=CO1	67 ± 1	12 ± 1

# CCC(S)[SiH2]CS
CC[C@@H]1S[Si@H]1CS.[H][H]	58 ± 1	13 ± 1
CCC(CS)[SiH2]S	67 ± 1	-16 ± 1
CC[C@@H](S)[Si@@H](C)S	70 ± 1	-30 ± 1
CCC(S)C[SiH2]S	73 ± 1	-19 ± 1
C=S.CCC([SiH3])S	78 ± 1	35 ± 1
CC.S=C[SiH2]CS	80 ± 1	25 ± 1
CCC=S.[SiH3]CS	80 ± 1	29 ± 1